Calculated barriers (gas phase, electronic energies; machine-learned potential, ±0.7 kcal/mol)

reactant: C=[N:1]C(CS)(CCO)[SH:2]
product: C=[NH+:1]C(CS)(CCO)[S-:2]
bonds: broken S2–H3; formed N1–H3
barrier: 31.4 kcal/mol

reactant: SCC(S)(CC[OH:3])[N:2]=[CH2:1]
product: SCC1(S)CC[O:3][CH2:1][NH:2]1
bonds: broken O3–H4; formed C1–O3, N2–H4
barrier: 52.8 kcal/mol